Calculated reaction path (gas phase, no zero-point energy; ±0.5 kcal/mol)

CB1CC1(Cl)Cl → C=C(Cl)B(C)Cl

Reactant (Å):
C -1.31 1.11 -0.14
B -0.15 0.10 -0.06
C 0.40 -1.29 0.31
C 1.35 -0.22 -0.23
Cl 2.50 0.45 0.91
Cl 2.01 -0.49 -1.84
H -2.12 0.69 -0.74
H -1.72 1.23 0.86
H -1.03 2.08 -0.54
H 0.53 -1.56 1.35
H 0.23 -2.14 -0.35

Transition state (Å), 10 kcal/mol above it:
C -1.69 0.27 0.30
B -0.22 -0.21 0.09
C 0.99 0.03 -0.97
C 1.23 0.02 0.47
Cl 2.56 0.23 1.48
Cl 0.35 -1.96 0.71
H -1.79 1.32 0.01
H -2.38 -0.30 -0.33
H -2.01 0.17 1.33
H 1.45 -0.69 -1.63
H 1.01 1.06 -1.33

Product (Å), at -54 kcal/mol:
C -1.62 -0.02 0.10
B -0.27 -0.62 0.60
C 1.29 0.82 -0.80
C 1.13 -0.14 0.12
Cl 2.56 -0.89 0.77
Cl -0.35 -1.94 1.75
H -1.52 0.85 -0.54
H -2.16 -0.79 -0.45
H -2.25 0.25 0.95
H 2.26 1.14 -1.14
H 0.42 1.31 -1.22

Bond lengths, start to saddle to product (Å; atoms in order): B2–C3 1.54, 1.62, 2.54; C4–Cl6 1.75, 2.18, 2.85; B2–Cl6 2.85, 1.95, 1.75